[1,2] shift of a group, calculated (gas phase, no zero-point energy; closed-shell steps only; from a machine-learned potential)

barrier, reaction energy in eV
- PON1CCCC1 → O=[PH2]N1CCCC1: 1.28 ± 0.09, -2.54 ± 0.02
- CN[C@@H]1C[Si@H](C)C1=O → C[NH+]1[CH-]C[SiH](C)C1=O: 1.62 ± 0.02, 1.54 ± 0.02
- CO/N=C(\C)PF → C[C]N(OC)PF: 2.08 ± 0.02, 1.64 ± 0.02
- CN/C(C)=C(\OC)C(C)N → C/[NH+]=C(/C)[C@@](C)([O-])[C@H](C)N: 2.93 ± 0.03, 0.71 ± 0.03
- C[Se](=O)CCS(C)(=O)=O → CS(=O)OCC[Se](C)=O: 3.35 ± 0.03, 0.60 ± 0.03
- CCN1S[C@@H](N)C[C@@H]1C → CCN1C(C)C[S+]1[CH-]N: 3.66 ± 0.09, 2.26 ± 0.03